Computed barriers for different R in [R]C1=CCC1 with methylborane (addition) (gas phase, no zero-point energy; relative to separate molecules; lowest routes found; from a machine-learned potential, ±3 kJ/mol)

R = nitro: BC.O=[N+]([O-])C1=CCC1 → CB[C@H]1CC[C@@H]1[N+](=O)[O-]

| R | barrier (kJ/mol) | reaction energy (kJ/mol) |
|---|---|---|
| isopropyl | -27 | -149 |
| ethynyl | -7 | -142 |
| cyano | -5 | -152 |
| dimethylphosphino | -17 | -150 |
| isopropenyl | -8 | -131 |
| methyl | -29 | -145 |
| 2-furyl | -21 | -144 |
| acetoxy | -21 | -170 |
| nitro | -5 | -168 |
| oxiranyl | -25 | -151 |